Computed reactant, transition state and product (gas phase, no zero-point energy; machine-learned potential, ±1.4 kcal/mol)

C=C1SC(=O)C(S)=CC1Cl → C=C1C=CC(=S)C(=O)S1.Cl (loss of hydrogen chloride)

Start (Å)
C 1.652 -1.895 0.900
C 0.575 -1.242 0.458
S -0.270 -1.822 -0.970
C -0.782 -0.316 -1.744
O -1.264 -0.369 -2.851
C -0.664 0.974 -1.016
S -1.117 2.317 -2.057
C -0.339 1.086 0.283
C 0.025 -0.053 1.169
Cl -1.439 -0.515 2.138
H 2.058 -2.741 0.367
H 2.130 -1.593 1.822
H -0.884 3.252 -1.128
H -0.378 2.057 0.761
H 0.750 0.273 1.911

Saddle point (Å), 40.4 kcal/mol above the start
C 1.032 -2.249 1.185
C 0.698 -1.272 0.315
S 0.293 -1.722 -1.333
C -0.383 -0.240 -2.035
O -0.765 -0.253 -3.179
C -0.481 0.950 -1.167
S -1.751 2.020 -1.501
C 0.281 1.151 -0.015
C 0.732 0.095 0.738
Cl -1.585 1.360 1.993
H 1.015 -3.293 0.905
H 1.311 -1.991 2.197
H -1.803 2.421 -0.193
H 0.333 2.140 0.409
H 1.126 0.295 1.724

Product (Å), 5.1 kcal/mol from the start
C 1.751 -2.415 0.714
C 0.964 -1.491 0.128
S 0.483 -1.752 -1.538
C -0.546 -0.378 -1.971
O -0.992 -0.365 -3.088
C -0.826 0.715 -0.960
S -1.790 1.948 -1.443
C -0.264 0.662 0.365
C 0.530 -0.321 0.845
Cl -1.861 3.856 1.672
H 2.083 -3.298 0.187
H 2.067 -2.280 1.737
H -1.917 3.287 0.511
H -0.514 1.488 1.016
H 0.885 -0.243 1.865

Bond lengths, start to saddle to product (Å; atoms in order): S7–H13 1.34, 1.37, 2.37; C9–Cl10 1.82, 2.92, 4.88; Cl10–H13 5.02, 2.44, 1.29